Calculated relative energies of isomers, kcal/mol (gas phase, no zero-point energy; best shapes found; machine-learned potential, ±0.6 kcal/mol)

| isomer | energy |
|---|---|
| CC(=S)[C@]1(C)CN[C@H]1F | 0.0 |
| CS/C(C)=C1/CNC1F | 9.3 |
| CS[C@H](C)[C@@]12CN1[C@@H]2F | 25.5 |

| isomer | energy |
|---|---|
| C=CC(=C)/C=C(\Cl)C=O | 0.0 |
| C=C=C/C=C/C(Cl)=C/O | 12.9 |
| C=C1C=CC1/C(Cl)=C/O | 15.2 |
| CC1=C[C@H]2C(O)=C(Cl)[C@@H]12 | 20.7 |
| C[C@]12C=C[C@H]1[C@]2(Cl)C=O | 28.9 |
| CC1=CC=C1/C(Cl)=C/O | 40.3 |
| O[C@H]1CC2=C[C@@H]3[C@H]2[C@]13Cl | 46.5 |